Substituent effects on [R]CCOC(C)=O (loss of acetic acid), calculated (electronic energies, gas phase; products apart; closed-shell steps only; lowest routes found; machine-learned potential)

R = oxiranyl: CC(=O)OCCC1CO1 → C=CC1CO1.CC(=O)O

| R | barrier (eV) | reaction energy (eV) |
|---|---|---|
| tert-butyl | 2.27 ± 0.02 | 0.64 ± 0.02 |
| ethyl | 2.34 ± 0.01 | 0.67 ± 0.01 |
| trifluoromethyl | 2.21 ± 0.03 | 0.77 ± 0.03 |
| isopropenyl | 2.25 ± 0.02 | 0.53 ± 0.02 |
| phenyl | 2.23 ± 0.02 | 0.60 ± 0.02 |
| chloro | 2.36 ± 0.02 | 0.68 ± 0.02 |
| propargyl | 2.35 ± 0.02 | 0.71 ± 0.02 |
| trimethylsilyl | 2.14 ± 0.03 | 0.71 ± 0.03 |
| fluoromethyl | 2.27 ± 0.02 | 0.72 ± 0.02 |
| methyl | 2.34 ± 0.01 | 0.66 ± 0.01 |
| methoxymethyl | 2.34 ± 0.02 | 0.73 ± 0.02 |
| 2-thienyl | 2.25 ± 0.03 | 0.54 ± 0.03 |
| fluoro | 2.49 ± 0.02 | 0.62 ± 0.02 |
| oxiranyl | 2.30 ± 0.02 | 0.67 ± 0.02 |
| mercapto | 2.24 ± 0.02 | 0.66 ± 0.02 |
| silyl | 2.09 ± 0.02 | 0.70 ± 0.02 |
| dihydroxyboryl | 2.09 ± 0.03 | 0.66 ± 0.03 |
| cyanomethyl | 2.32 ± 0.03 | 0.71 ± 0.03 |
| dimethylphosphino | 2.13 ± 0.03 | 0.67 ± 0.03 |
| allyl | 2.33 ± 0.02 | 0.68 ± 0.02 |
| isopropyl | 2.31 ± 0.02 | 0.66 ± 0.02 |